Calculated reactions and barriers (gas phase, no zero-point energy; products apart; from a machine-learned potential, ±0.6 kcal/mol)

C=C(N)[BH-]([N:1]=C)[NH2+:2]/C(=C\C)CC>>C=C(N)[BH-]([NH+:1]=C)[NH:2]/C(=C\C)CC
broken N2-H3; formed N1-H3
activation energy 29.5 kcal/mol, reaction energy 1.0 kcal/mol

* * *

NC(C(CCO)=[CH2:2])=[CH2:1]>>NC1=C(CCO)[CH2:2][CH2:1]1
formed C1-C2
activation energy 42.9 kcal/mol, reaction energy 5.1 kcal/mol

C=C(N)C(=[CH2:1])[CH2:2][CH2:3][OH:4]>>C=C(N)C([CH3:1])=[CH2:2].[CH2:3]=[O:4]
broken C2-C3, O4-H5; formed C1-H5
activation energy 43.8 kcal/mol, reaction energy 17.7 kcal/mol

C=C(CC[OH:3])[C:2](N)=[CH2:1]>>C=C1CC[O:3][C:2]1(N)[CH3:1]
broken O3-H4; formed C1-H4, C2-O3
activation energy 53.3 kcal/mol, reaction energy -11.5 kcal/mol

NC(C(CC[OH:3])=[CH2:2])=[CH2:1]>>N/C(=C1\CC[O:3][CH2:2]1)[CH3:1]
broken O3-H4; formed C1-H4, C2-O3
activation energy 59.3 kcal/mol, reaction energy -7.8 kcal/mol

C=C(N)[C:1](CC[OH:3])=[CH2:2]>>C=C(N)[C:1]1([CH3:2])CC[O:3]1
broken O3-H4; formed C1-O3, C2-H4
activation energy 72.4 kcal/mol, reaction energy 5.4 kcal/mol